Computed reactions and their energies (gas phase, no zero-point energy; relative to the pair in contact; products in contact)

product, reaction energy (kcal/mol)

C=[N+]([O-])[O-].O=C=NCCc1ccccc1
O=[N+]([O-])C/C([O-])=N\CCc1ccccc1	-4 ± 1  (addition)

C=CN(C)C.C=[N+]([O-])[O-]
C[N+](C)=CCCN([O-])[O-]	27 ± 2  (addition)
C=C[N-]C.CC[N+](=O)[O-]	3 ± 1  (substitution at carbon)
C=C[N-]C.C=[N+]([O-])OC	38 ± 1  (substitution at carbon)
C=CN(C)C[N+](=O)[O-].[CH3-]	56 ± 2  (substitution at nitrogen)